Substituent effects on [R]C=C=C with borohydride (addition), calculated (gas phase, no zero-point energy; relative to the pair in contact; lowest routes found; machine-learned potential)

R = 2-thienyl: C=C=Cc1cccs1.[BH4-] → [BH3-]C/C=C/c1cccs1

R,barrier / kJ/mol,reaction energy / kJ/mol
nitro,38 ± 2,-210 ± 2
4-(trifluoromethyl)phenyl,51 ± 4,-174 ± 4
4-chlorophenyl,59 ± 3,-170 ± 3
4-fluorophenyl,62 ± 3,-168 ± 3
2-thienyl,75 ± 3,-163 ± 3
vinyl,75 ± 2,-173 ± 2
dimethylphosphino,77 ± 2,-160 ± 2
tert-butyl,95 ± 3,-156 ± 2